Partners for CC#CC1=CC(=O)NC1=O: lowest calculated barriers found (gas phase, no zero-point energy; relative to separate molecules; machine-learned potential, ±4 kJ/mol)

| partner | products | barrier (kJ/mol) | reaction energy (kJ/mol) |
|---|---|---|---|
| phosphaethene | CC1=C=C2C(=O)NC(=O)C2CP1 | 50 | -124 |
| hydrogen chloride | CC#CC1=CC(=O)NC1(O)Cl | 92 | +12 |
| isoprene | C=C[C@]1(C)CC(C)=C=C2C(=O)NC(=O)[C@H]21 | 110 | -43 |
| methyl vinyl ether | CO[C@H]1C[C@H]2C(=O)NC(=O)C2=C=C1C | 125 | -62 |
| hydrogen bromide | CC=C=C1C(=O)NC(=O)C1Br | 129 | -61 |
| methanethiol | CSC(C)=C=C1CC(=O)NC1=O | 149 | -94 |